Lowest calculated barriers found (gas phase, electronic energies; relative to separate molecules; closed-shell steps only; ±4 kJ/mol)

# ClCc1ccccn1
- Cl/C=C1\C=CC=CN1: Ea = 281 kJ/mol   ΔE = 92 kJ/mol
- C=C1C=CC(Cl)C=N1: Ea = 295 kJ/mol   ΔE = 113 kJ/mol
- ClCC1=NC=C=CC1: Ea = 477 kJ/mol   ΔE = 316 kJ/mol

# C1=C(Oc2ccccc2)CC1.Cl
- ClC1(Oc2ccccc2)CCC1: Ea = 64 kJ/mol   ΔE = -96 kJ/mol
- Cl[C@H]1CC[C@@H]1Oc1ccccc1: Ea = 178 kJ/mol   ΔE = -93 kJ/mol
- ClC1CC=CC=C1OC1=CCC1: Ea = 216 kJ/mol   ΔE = 62 kJ/mol
- Cl[C@H]1C=CC=C[C@@H]1OC1=CCC1: Ea = 254 kJ/mol   ΔE = 68 kJ/mol